Partners for CCCl: lowest computed barriers found (electronic energies, gas phase; reactants and products apart; closed-shell steps only; machine-learned potential, ±0.5 kcal/mol)

| partner | products | barrier (kcal/mol) | reaction energy (kcal/mol) |
|---|---|---|---|
| hydrogen cyanide | CC/N=C\Cl | 65.7 | -6.7 |
| ethanol | CCOCC.Cl | 53.4 | 2.1 |
| N,N-dimethylvinylamine | C=C.CC(Cl)N(C)C | 48.2 | 0.1 |
| boron trifluoride | CCF.FB(F)Cl | 53.7 | 20.9 |
| methyl vinyl ether | CCCC(Cl)OC | 48.0 | -25.1 |
| formonitrile oxide | C=C.O/N=C\Cl | 47.6 | -4.5 |